Loss of hydrogen sulfide, calculated reaction energy and barrier (gas phase, no zero-point energy; products apart; closed-shell steps only; from a machine-learned potential)

(reaction energy, barrier; kJ/mol)
CCC(COC)SS>>CCC(=S)COC.S  94 ± 2  305 ± 9
CN(S)CC(C)(C)O>>C/N=C/C(C)(C)O.S  -1 ± 2  262 ± 9
CC/C(N)=C/CPCS>>C=PC/C=C(\N)CC.S  87 ± 3  253 ± 3
C=C[C@@H](N)[C@H](C)S>>C=C/C(N)=C/C.S  50 ± 2  296 ± 2
N#CCC(C[SiH3])CCS>>C=CC(C[SiH3])CC#N.S  89 ± 3  316 ± 3
CC(N)C(=S)S>>CC1NC1=S.S  166 ± 2  289 ± 2